Lowest calculated barriers found (gas phase, electronic energies; from a machine-learned potential)

# C=C1C(C=O)N1C
* C/N=C1\CC1C=O, barrier 33.3 ± 2.1 kcal/mol, ΔE = -5.7 ± 0.5 kcal/mol  ([1,3] shift of a group)
* C=C=[N+](C)/C=C/[O-], barrier 35.4 ± 0.5 kcal/mol, ΔE = +22.5 ± 0.5 kcal/mol  (ring opening)
* C/N=C1/CC1C=O, barrier 39.3 ± 2.1 kcal/mol, ΔE = -6.3 ± 0.5 kcal/mol  ([1,3] shift of a group)
* C=NC(=C)/C=C/O, barrier 58.4 ± 0.5 kcal/mol, ΔE = -18.5 ± 0.5 kcal/mol
* C=C1/C(=C\O)N1C, barrier 70.8 ± 0.5 kcal/mol, ΔE = +18.8 ± 0.5 kcal/mol  ([1,3] hydrogen shift)